Isomers by computed energy, eV (gas phase, electronic energies; best shapes found)

| isomer | energy |
|---|---|
| C/N=C(\F)[C-](S)[S+]=N | 0.00 |
| C/N=C(/F)[C-](S)[S+]=N | 0.19 ± 0.03 |
| CN1NSC(S)=C1F | 0.58 ± 0.02 |
| C[N+]1=NSC(S)[C-]1F | 0.84 ± 0.02 |
| CN(N[S-])C(F)=C=[SH+] | 2.70 ± 0.09 |

| isomer | energy |
|---|---|
| C=NOC/N=C1\OCCN1C | 0.00 |
| C=NC1(/C=N\O)OCCN1C | 0.53 ± 0.03 |
| C=NC1(CN=O)OCCN1C | 1.03 ± 0.03 |
| CN1CCOC12C=NON2C | 1.17 ± 0.03 |
| C=N/C(=C\N=O)N(C)CCO | 1.18 ± 0.04 |
| C=NCCO/C(CN=O)=N/C | 1.27 ± 0.03 |

| isomer | energy |
|---|---|
| C/C=N/C(=N)SN | 0.00 |
| C=CNC(=N)SN | 0.03 ± 0.02 |
| CC1N=C(SN)N1 | 0.60 ± 0.02 |

| isomer | energy |
|---|---|
| C=C1C=NC(=C=C=O)C1 | 0.00 |
| [C-]#[N+]C(=C=C=O)CC=C | 1.23 ± 0.03 |
| O=C=CC1=NC2=CC2C1 | 1.92 ± 0.03 |
| O=C=CC1=NC2=C(C1)C2 | 2.17 ± 0.03 |
| O=C=C=C1CC2CC2=N1 | 2.18 ± 0.03 |
| O=C=C1C/C1=N\C1=CC1 | 3.15 ± 0.03 |

| isomer | energy |
|---|---|
| CCC(F)(F)CS | 0.00 |
| CCCC(F)(F)S | 0.21 ± 0.02 |
| CC(F)(CF)CS | 0.38 ± 0.02 |

| isomer | energy |
|---|---|
| CC1=CC(F)(F)CC1 | 0.00 |
| CCC(C)=C=C(F)F | 1.90 ± 0.02 |
| CCC(C)(F)C#CF | 2.52 ± 0.02 |